[1,5] shift of a group, calculated reaction energy and barrier (gas phase, no zero-point energy; closed-shell steps only; machine-learned potential)

(reaction energy, barrier; kcal/mol)
C=C(C)C1N=CN=C1O → C=C(C)C1(O)C=NC=N1: 15 ± 1, 42 ± 1
C#C/C=C1\N=C(C)OC1CC → C#C[C@@H]1/C(=N/C(C)=O)[C@@H]1CC: 32 ± 1, 52 ± 1
C=C/C(O)=C1\SC1C=C → C=C/C=C1/SCC=C1O: -28 ± 1, 19 ± 2
C=CC1=N/C(=C\C)C(C)N1 → C=CC(=N)/N=C1/[C@@H](C)[C@H]1C: 40 ± 1, 63 ± 1
CC1(Cl)CO/C1=N\C=S → CC1(Cl)CSC=NC1=O: -33 ± 1, 49 ± 2
CC(C)(C)C1C=C[O+]=C1c1ccco1 → CC(C)(C)C1(c2ccco2)C=CC=[O+]1: 7 ± 1, 23 ± 1
CCO/C(O)=C1/C=CCS1 → C=C/C=C1\SC1(O)OCC: 24 ± 1, 41 ± 1
C=C(C)C1N=CN=C1O → C=C(C)n1cnc(O)c1: -6 ± 1, 52 ± 1
CC1C(=S)C1=C1CC1 → C=C1CSC2=C1C2C: -11 ± 1, 38 ± 1
C#C/N=C(/C)C(=C)C → C=C=C(C)N=C=CC: 6 ± 1, 88 ± 1